Calculated reaction path (electronic energies, gas phase; from a machine-learned potential, ±0.7 kcal/mol)

C[C@@H]1C[C@](Cl)(Br)NCO1 → Br.CC1CC(Cl)=NCO1 (loss of hydrogen bromide)

Reactant (Å):
C -1.532 1.075 -1.420
C -0.735 0.556 -0.250
C 0.770 0.738 -0.447
C 1.528 -0.243 0.452
Cl 2.978 0.496 1.157
Br 2.203 -1.788 -0.683
N 0.695 -0.680 1.493
C -0.508 -1.389 1.055
O -1.012 -0.836 -0.128
H -1.337 2.137 -1.564
H -2.596 0.936 -1.242
H -1.255 0.541 -2.327
H -1.043 1.062 0.670
H 1.054 1.750 -0.163
H 1.046 0.579 -1.486
H 1.201 -1.195 2.199
H -0.298 -2.437 0.829
H -1.235 -1.317 1.868

Transition state (Å), 16.2 kcal/mol above it:
C -1.558 1.138 -1.406
C -0.798 0.623 -0.211
C 0.700 0.862 -0.335
C 1.416 0.091 0.711
Cl 2.987 0.519 1.138
Br 2.311 -2.419 -0.700
N 0.814 -0.824 1.379
C -0.497 -1.382 0.980
O -1.006 -0.783 -0.152
H -1.398 2.209 -1.523
H -2.622 0.953 -1.283
H -1.215 0.629 -2.305
H -1.171 1.086 0.711
H 0.959 1.916 -0.243
H 1.072 0.483 -1.289
H 1.394 -1.427 1.953
H -0.303 -2.428 0.745
H -1.157 -1.265 1.845

Product (Å), at -2.4 kcal/mol:
C -1.679 1.432 -1.342
C -0.880 0.744 -0.265
C 0.602 1.083 -0.321
C 1.363 0.084 0.494
Cl 3.012 0.506 0.831
Br 2.697 -3.693 1.598
N 0.920 -1.005 0.941
C -0.453 -1.366 0.621
O -1.021 -0.657 -0.443
H -1.581 2.513 -1.255
H -2.730 1.167 -1.260
H -1.318 1.125 -2.323
H -1.271 1.012 0.725
H 0.802 2.086 0.055
H 0.967 1.037 -1.350
H 1.997 -2.438 1.430
H -0.462 -2.417 0.341
H -1.036 -1.233 1.539

Bond lengths, start to saddle to product (Å; atoms in order): C4–Br6 2.03, 3.02, 4.16; N7–H16 1.01, 1.01, 1.86; Br6–H16 3.11, 2.98, 1.45